Isomers by computed energy, kcal/mol (electronic energies, gas phase; best shapes found; from a machine-learned potential, ±0.6 kcal/mol)

| isomer | energy |
|---|---|
| CC1=CC(=O)C(C)CN1 | 0.0 |
| C=CCN/C(C)=C\C=O | 25.6 |
| C=N/C(C)=C\C(=O)CC | 28.3 |
| CC1=[NH+]CC(C)=C([O-])C1 | 45.3 |

| isomer | energy |
|---|---|
| CC1=NCOC1F | 0.0 |
| CC1OCN=C1F | 5.6 |
| C=NC(C)(F)C=O | 14.4 |
| C/C(C=O)=N/CF | 15.3 |